Reactions found by calculation (gas phase, electronic energies; products apart; closed-shell steps only; ±0.6 kcal/mol)

reactant: C=N[C@H]1C[C@@H:1](N=[O:2])C1
product: C=NC1C[C:1](=N[OH:2])C1
bonds: broken C1–H3; formed O2–H3
barrier: 63 kcal/mol
reaction energy: -16 kcal/mol

reactant: C=[N:1][C@@H:2]1C[C@H](N=O)[CH2:3]1
product: C=[NH:1].O=NC1C[CH:2]=[CH:3]1
bonds: broken N1–C2, C3–H4; formed N1–H4
barrier: 69 kcal/mol
reaction energy: 28 kcal/mol